Calculated reactions and barriers (gas phase, no zero-point energy; reactants and products apart; closed-shell steps only; from a machine-learned potential, ±0.6 kcal/mol)

CC1=N[N:1](C)[CH2:2][CH2:3][CH2:4]1>>CC(/N=[N:1]/C)=[CH2:4].[CH2:2]=[CH2:3]
broken N1-C2, C3-C4
barrier 64 kcal/mol, ΔE = 43 kcal/mol

CN1CCCC([CH3:1])=[N:2]1>>CN1CCCC(=[CH2:1])[NH:2]1
broken C1-H3; formed N2-H3
barrier 70 kcal/mol, ΔE = 15 kcal/mol

CC1=[N:1][N:2]([CH3:3])CCC1>>CC(CCC[N:2]=[CH2:3])=[NH:1]
broken N1-N2, C3-H4; formed N1-H4
barrier 71 kcal/mol, ΔE = 1 kcal/mol

C[C:1]1=N[N:2](C)[CH2:3][CH2:4]C1>>C[CH:1](C[CH:4]=[CH2:3])/N=[N:2]/C
broken N2-C3, C4-H5; formed C1-H5
barrier 86 kcal/mol, ΔE = 21 kcal/mol

---

FC1SC[C:4]1=[NH:3].S=C1C[PH:2]C1=[O:1]>>F[C@@H]1SC[C@:4]1([O:1]C1=[P:2]CC1=S)[NH2:3]
broken P2-H5; formed O1-C4, H5-N3
barrier 12 kcal/mol, ΔE = -21 kcal/mol